Isomers, calculated energies in kcal/mol (gas phase, electronic energies; best shapes found)

isomer,energy
C=CC1=CCBO1,0.0
B1CC2CC=C2O1,27.1 ± 0.5
C=CC1=[O+][BH-]=CC1,37.4 ± 0.6
C=C[C-]1CCB=[O+]1,64.8 ± 2.1

isomer,energy
CCC(C=O)C(C)=P,0.0
CC(=P)C(C)CC=O,0.5 ± 0.6
C[C@H]1[C@@H](C=O)[C@]1(C)P,6.5 ± 0.6